Lowest calculated barriers found (gas phase, electronic energies; reactants and products apart; closed-shell steps only; machine-learned potential, ±0.8 kcal/mol)

C=C=C1BCS1.OC(O)C(P)Br
→ C=C=C[S+]1C[BH-]1PC(Br)C(O)O: Ea = 14 kcal/mol; ΔE -23 kcal/mol

* * *

CONC(CN)C(=O)O
→ CO.N=C(CN)C(=O)O: Ea = 54 kcal/mol; ΔE -21 kcal/mol  (loss of methanol)
→ CONC1CNC1=O.O: Ea = 67 kcal/mol; ΔE +24 kcal/mol  (loss of water)
→ COC(NCN)C(=O)O: Ea = 76 kcal/mol; ΔE -27 kcal/mol
→ CONC(CN)=C(O)O: Ea = 80 kcal/mol; ΔE +21 kcal/mol  ([1,3] hydrogen shift)

* * *

BC1C=NC1.O[C@H]1C[C@@]1(O)Br
→ B[C@@H]1CN[C@H]1Br.O=C1CC1O: Ea = 7 kcal/mol; ΔE +5 kcal/mol

* * *

C[C@H](O)[Si@@](C)(O)[C@H](C)C(=O)Br
→ Br.CC(=C=O)[Si@](C)(O)[C@H](C)O: Ea = 28 kcal/mol; ΔE +24 kcal/mol  (loss of hydrogen bromide)
→ C[C@@H]1O[C@@](O)(Br)[C@@H](C)[Si@]1(C)O: Ea = 44 kcal/mol; ΔE +3 kcal/mol
→ CC(=O)[C@@H](C)[Si@@](O)(Br)[C@H](C)O: Ea = 56 kcal/mol; ΔE -24 kcal/mol
→ C[C@H](O)[Si@@](C)(O)[C@H](C)Br.[C-]#[O+]: Ea = 78 kcal/mol; ΔE +13 kcal/mol  (loss of carbon monoxide)
→ C=CC(=O)Br.C[C@H](O)[Si@@H](C)O: Ea = 79 kcal/mol; ΔE +38 kcal/mol

* * *

C=C1PC(=C)S1.C=CCC#CS
→ C=CCC(=C=S)CC1PC(=C)S1: Ea = 22 kcal/mol; ΔE -37 kcal/mol  (addition)
→ C=CC/C(=C\S)CC1=PC(=C)S1: Ea = 22 kcal/mol; ΔE -44 kcal/mol  (addition)
→ C=CC=C=C(S)C1(C)PC(=C)S1: Ea = 31 kcal/mol; ΔE -31 kcal/mol  (addition)
→ C=C1PC(C)(C/C=C\C#CS)S1: Ea = 32 kcal/mol; ΔE -30 kcal/mol  (addition)
→ C=C1SC(=C)P1CCCC#CS: Ea = 52 kcal/mol; ΔE -32 kcal/mol  (addition)

* * *

CB1CC(CN)C(C)=C1C
→ C=[NH+][B-]1(C)CC=C(C)C1C: Ea = 52 kcal/mol; ΔE +9 kcal/mol
→ CB1C[C@H]2CN[C@@]2(C)[C@@H]1C: Ea = 59 kcal/mol; ΔE +16 kcal/mol
→ C=C1CB(C)C(C)=C1C.N: Ea = 64 kcal/mol; ΔE +9 kcal/mol  (loss of ammonia)
→ C=N.CB1CCC(C)=C1C: Ea = 99 kcal/mol; ΔE +23 kcal/mol